Calculated reactions (gas phase, electronic energies; relative to separate molecules; machine-learned potential)

reaction, barrier (kcal/mol)
C=C1CC(N=O)ON1 >> C=C(C/C=N\O)N=O  32.2 ± 0.6
C=C1CC(N=O)ON1 >> C=C1CON=CON1  40.1 ± 0.6
C=C1CC(N=O)ON1 >> C=C1C/C(=N\O)ON1  63.3 ± 0.6
C=CC=O.CN=[N+]=[N-] >> CN1N=NCC1C=O  18.9 ± 0.6
C=CC=O.CN=[N+]=[N-] >> C=CC1N=NN(C)O1  33.6 ± 0.6
C=CC=O.CN=[N+]=[N-] >> [N-]=[N+]=NCC/C=C\O  48.9 ± 0.6
[SiH3]C1CCNSO1 >> [O-]C([SiH3])CC[NH+]=S  47.4 ± 2.1
[SiH3]C1CCNSO1 >> O=C([SiH3])CC[NH2+][S-]  53.4 ± 0.5
[SiH3]C1CCNSO1 >> C1CNSO[SiH2]C1  54.6 ± 0.5
[SiH3]C1CCNSO1 >> OC([SiH3])CCN=S  61.7 ± 0.5
[SiH3]C1CCNSO1 >> C=NSOC(C)[SiH3]  107.1 ± 0.5
C=COC.NCC(N)=O >> COC(C)OC(=N)CN  36.5 ± 0.6
C=COC.NCC(N)=O >> COCCOC(=N)CN  53.8 ± 0.6
C=COC.NCC(N)=O >> COC(C)NCC(N)=O  54.5 ± 0.6
C#N.NCC1CC1 >> N=CNCC1CC1  49.5 ± 0.5
C#N.NCC1CC1 >> C=NNCC1CC1  73.3 ± 0.5
C=CCN.C=P(C)(C)C >> C=CCNP(C)(C)(C)C  20.3 ± 0.6
C=CCN.C=P(C)(C)C >> CP1(C)(C)CC(CN)C1  26.5 ± 0.6
C=CCN.C=P(C)(C)C >> CP1(C)(C)CCC1CN  28.5 ± 0.7
C=CCN.C=P(C)(C)C >> C=C(CN)P(C)(C)(C)C  38.2 ± 0.6
C=CCN.C=P(C)(C)C >> C=CCNC.CP(C)C  57.4 ± 0.7
CN(C)C.O=C/C=C/C1CO1 >> CN(C)C[C@@H](/C=C\O)[C@H]1CO1  41.3 ± 0.8
CC#C/C=C\C=O.CO >> CO/C(C)=C/C=C\C=O  45.0 ± 0.5
CC#C/C=C\C=O.CO >> COC(C)=C=CCC=O  52.7 ± 0.4